Computed reactions and barriers (electronic energies, gas phase; products apart)

CO[C@@H](O)C[C@@H:3](C=[S:4])[NH:2][CH2:1]C>>COC(O)C/[CH:3]=C/[SH:4].C[CH:1]=[NH:2]
broken C1–H5, N2–C3; formed S4–H5
activation energy 202 ± 3 kJ/mol   reaction energy 61 ± 3 kJ/mol

CO[C@@H](O)C[C@H]([NH:2][CH2:1]C)[CH:3]=[S:4]>>CO[C@@H](O)C[C@H](/[N:2]=[CH:1]/C)[CH2:3][SH:4]
broken C1–H5, N2–H6; formed C3–H6, S4–H5
activation energy 246 ± 3 kJ/mol   reaction energy -35 ± 3 kJ/mol

CC[NH:1][C@@H:2](C[C@H](O)OC)[CH:3]=S>>CC/[N:1]=[CH:2]\CC(O)OC.S=[CH2:3]
broken N1–H4, C2–C3; formed C3–H4
activation energy 281 ± 9 kJ/mol   reaction energy 114 ± 3 kJ/mol

CCN[C@H](C=S)C[C@H:1](O)[O:2][CH3:3]>>CCNC(C=S)C[C:1](O)=[O:2].[CH4:3]
broken C1–H4, O2–C3; formed C3–H4
activation energy 425 ± 3 kJ/mol   reaction energy -76 ± 3 kJ/mol